Lowest calculated barriers found (gas phase, no zero-point energy; products apart; closed-shell steps only)

CC(O)/C(N)=C/C(N)N
- CC(O)/C(N)=C/C=N.N: Ea = 54.7 ± 0.6 kcal/mol; ΔE = +5.6 ± 0.6 kcal/mol  (loss of ammonia)

---

COCc1cccc(C)c1
- C=C1C=C(C)C=CC1.C=O: Ea = 64.2 ± 0.4 kcal/mol; ΔE = +39.0 ± 0.4 kcal/mol  (loss of formaldehyde)
- COCC1=C[C@H]2C[C@H]2C=C1: Ea = 87.2 ± 2.1 kcal/mol; ΔE = +37.2 ± 0.4 kcal/mol
- C.Cc1cccc(C=O)c1: Ea = 88.1 ± 2.0 kcal/mol; ΔE = -5.1 ± 0.4 kcal/mol  (loss of methane)
- C[C@H]1C=C[C@@H]2COCC2=C1: Ea = 94.5 ± 2.0 kcal/mol; ΔE = +19.0 ± 0.4 kcal/mol

---

CC(F)P(C)CS
- C=CP(C)CS.F: Ea = 57.5 ± 0.5 kcal/mol; ΔE = +12.9 ± 0.5 kcal/mol  (loss of hydrogen fluoride)
- CC=P(C)(F)CS: Ea = 57.7 ± 0.5 kcal/mol; ΔE = -6.1 ± 0.5 kcal/mol  ([1,2] shift of a group)
- CC(F)CP(C)S: Ea = 77.5 ± 0.5 kcal/mol; ΔE = -17.1 ± 0.5 kcal/mol
- C/C=P/C.FCS: Ea = 89.6 ± 0.5 kcal/mol; ΔE = +27.8 ± 0.5 kcal/mol

---

CCC(=O)OC1=NOCC1
- CCC(=O)OC1=CC[OH+][N-]1: Ea = 73.5 ± 0.7 kcal/mol; ΔE = +59.8 ± 0.7 kcal/mol  (hydrogen shift)
- C/C=C(/O)OC1=NOCC1: Ea = 77.6 ± 0.7 kcal/mol; ΔE = +21.1 ± 0.7 kcal/mol  ([1,3] hydrogen shift)
- C/C=C(\N=O)OC(=O)CC: Ea = 79.8 ± 0.7 kcal/mol; ΔE = +20.7 ± 0.7 kcal/mol
- C=CC(N=O)OC(=O)CC: Ea = 86.2 ± 0.7 kcal/mol; ΔE = +25.2 ± 0.7 kcal/mol

---

CS(=O)(=O)c1cccc(CBr)c1
- C=S(=O)(O)c1cccc(CBr)c1: Ea = 64.4 ± 0.8 kcal/mol; ΔE = +48.5 ± 0.8 kcal/mol  ([1,3] hydrogen shift)

---

C[C@]12C=C(CF)[C@H]1C2
- CC1=CC(CF)=CC1: Ea = 28.8 ± 2.1 kcal/mol; ΔE = -46.6 ± 0.6 kcal/mol  (ring opening)
- C=C1C(C)=CC1CF: Ea = 60.0 ± 2.1 kcal/mol; ΔE = -20.6 ± 0.6 kcal/mol
- CC1=C/C(=C/F)CC1: Ea = 66.6 ± 0.6 kcal/mol; ΔE = -47.3 ± 0.6 kcal/mol
- CC1=CC(CF)C=C1: Ea = 72.8 ± 0.6 kcal/mol; ΔE = -45.9 ± 0.6 kcal/mol